Calculated relative energies of isomers, kJ/mol (gas phase, no zero-point energy; best shapes found; from a machine-learned potential)

isomer,energy
C#CC(=P)C(C)CC,0
C=C=C(P)C/C=C/C,13 ± 2
C=C=C(P)C/C=C\C,16 ± 2
C#C[C@]1(P)C[C@@H]1CC,39 ± 2

isomer,energy
CCC(C)(Cl)C(N)=O,0
CC(C)(CCl)C(N)=O,5 ± 2
CC(C)(CCl)C(=N)O,55 ± 2
CC1(C)[C@H](Cl)[C@@]1(N)O,155 ± 2

isomer,energy
C/N=C1\CCNCC1CO,0
C=NCC(CO)/C(C)=N/C,60 ± 3
CCNCC1CO/C1=N\C,76 ± 3

isomer,energy
CC/C=C(N)/C=C(\C)CCO,0
CC/C=C(\N)CC1(C)CCO1,18 ± 3
CC[C@H]1C[C@@]2(CCO2)C[C-]1[NH3+],241 ± 3

isomer,energy
CC(=O)OCC(C)(Br)N=S,0
C[C@]12OC[C@](C)(O1)N(Br)S2,30 ± 9
CC(=S)OCC(C)(Br)N=O,133 ± 9
C[C@]12OC[C@@](C)(Br)N(O1)S2,162 ± 9

isomer,energy
CC/C=C(/C)C1=NNC(C)C1,0
CC/C=C(/C)[C@H]1C[C@@H](C)N=N1,28 ± 3
CC/C=C(/C)[C-]1CC(C)N=[NH+]1,91 ± 3
C/C=C\C(C)=C=NNC(C)C,141 ± 3